Calculated reactions, lowest barriers found (gas phase, no zero-point energy; relative to separate molecules; products apart, ions in contact; closed-shell steps only; machine-learned potential)

ClCN1C=CCC1

| product | barrier (kJ/mol) | reaction energy (kJ/mol) |
|---|---|---|
| ClC[N+]1=CCC[CH-]1 | 277 ± 2 | 157 ± 2 |
| C=N/C=C\CCCl | 311 ± 2 | 51 ± 2 |

---

C=C/C(CO)=C(/F)CO

| product | barrier (kJ/mol) | reaction energy (kJ/mol) |
|---|---|---|
| C/C=C(CO)\C(F)=C\O | 162 ± 3 | -19 ± 3 |
| OCC1=CCC1(F)CO | 164 ± 3 | 4 ± 3 |
| C/C=C(/CO)C1(F)CO1 | 231 ± 3 | 31 ± 3 |
| CC1OCC(F)=C1CO | 237 ± 3 | -37 ± 3 |
| C=C(F)/C(=C\CO)CO | 293 ± 3 | 6 ± 3 |
| OCC1=CC[C@@H](O)[C@H]1F | 295 ± 3 | -79 ± 3 |
| OC/C(F)=C1\CCOC1 | 306 ± 3 | -31 ± 3 |
| CC1OC/C1=C(\F)CO | 307 ± 3 | 44 ± 3 |
| C=C[C@@]1([C@H](F)CO)CO1 | 325 ± 3 | 42 ± 3 |
| C=C=C(CO)C(=C)F.O | 336 ± 9 | 89 ± 3 |
| C=C/C(=C/F)CO.C=O | 337 ± 9 | 85 ± 3 |
| C=C/C=C(/F)CO.C=O | 377 ± 3 | 78 ± 3 |

---

CCC(O)CP(=O)(O)O

| product | barrier (kJ/mol) | reaction energy (kJ/mol) |
|---|---|---|
| CCC1CP(O)(O)(O)O1 | 124 ± 3 | 60 ± 3 |
| CCC(O)CP(=O)([O-])[OH2+] | 179 ± 3 | 121 ± 3 |
| C=P(O)(O)O.CCC=O | 209 ± 3 | 238 ± 3 |
| CC/C=C/P(=O)(O)O.O | 262 ± 3 | 67 ± 3 |
| CCC(O)C=P(O)(O)O | 264 ± 3 | 165 ± 3 |
| CC1C(O)CP1(O)(O)O | 292 ± 3 | 185 ± 3 |
| OC1CCP(O)(O)(O)C1 | 294 ± 3 | 147 ± 3 |

---

C=CC([O-])(C=C)CF

| product | barrier (kJ/mol) | reaction energy (kJ/mol) |
|---|---|---|
| C=CC1(C=C)CO1.[F-] | 91 ± 2 | 34 ± 2 |
| [CH-]=CC(O)(C=C)CF | 104 ± 2 | 98 ± 2 |
| C=[C-]C(O)(C=C)CF | 166 ± 2 | 101 ± 2 |
| C=CC(O)(C=C)[CH-]F | 178 ± 2 | 130 ± 2 |
| C#C.[CH2-]/C=C(/O)CF | 223 ± 2 | 210 ± 2 |
| C=CC1(CF)[CH-]CO1 | 252 ± 3 | 189 ± 2 |

---

C/C(F)=C(/Cl)N1BCCC=C1

| product | barrier (kJ/mol) | reaction energy (kJ/mol) |
|---|---|---|
| C=C(F)[C@@]1(Cl)[C@H]2CCCBN21 | 241 ± 3 | 84 ± 3 |

---

CN=C=CC=O.O[C@@H]1N[C@]12CS2

| product | barrier (kJ/mol) | reaction energy (kJ/mol) |
|---|---|---|
| C/N=C(/CC=O)O[C@@H]1N[C@]12CS2 | 157 ± 4 | -84 ± 4 |
| C/N=C(/CC=O)N1[C@@H](O)[C@@]12CS2 | 187 ± 4 | -118 ± 4 |

---

C#CCCN=C.CCC1=C(Br)ON1

| product | barrier (kJ/mol) | reaction energy (kJ/mol) |
|---|---|---|
| C=NCCC(=C)C1(Br)ON=C1CC | 99 ± 4 | -232 ± 4 |

---

C=C(S)/C=N/C(C)C=C=N

| product | barrier (kJ/mol) | reaction energy (kJ/mol) |
|---|---|---|
| C[C@@H]1[C@H]2C(=N)CC(S)=CN12 | 216 ± 3 | -44 ± 3 |